[1,3] shift of a group, calculated (electronic energies, gas phase; closed-shell steps only)

(reaction energy; kJ/mol)
CN1C=C=NC(=N)CS1 | C/N=C/C1=NC(=N)CS1 | -224 ± 3
N#CC#CC(N)F | N#CC(F)=C=CN | 22 ± 2
CCC#CC(O)O | CCC(O)=C=CO | 0 ± 1
CC1CN(N)C(=C=O)N1CBr | CC1CN=C(C(N)=O)N1CBr | -313 ± 3
CC1(Cl)CC(O)=CS1 | C[C@@]1(Cl)C[C@@]1(O)C=S | 109 ± 3
C=C(C)[C@@H](SC)[C@@H](C)CCl | CSC/C(C)=C/C(C)CCl | -3 ± 3
C[SiH2]CC(=O)F | C=C(F)O[SiH2]C | 9 ± 2
CN1CCOC(=O)N1C(F)=S | CN1CCOC(=O)/N=C(\F)S1 | 10 ± 3
O=C=C1SNCN=C1O | O=C1NCN=C(O)C1=S | -80 ± 3